Isomers by computed energy, kJ/mol (gas phase, electronic energies; best shapes found; ±2 kJ/mol)

| isomer | energy |
|---|---|
| C[C@H](N)C(=O)[C@H]1C=N1 | 0 |
| C=C[C@@](N)(O)[C@H]1C=N1 | 44 |
| C[C@@H]1N[C@]1(O)[C@H]1C=N1 | 87 |

| isomer | energy |
|---|---|
| CN=C=CC(C)=S | 0 |
| C/C=C1/S/C1=N\C | 41 |
| CN=C=C1SC1C | 81 |
| CN=C=C=C(C)S | 81 |
| C=NC#CC(C)S | 99 |
| CN[C]C1=C(C)S1 | 239 |

| isomer | energy |
|---|---|
| CCCC1CCNC1=O | 0 |
| C[C@@H]1CN=C(O)[C@H](C)C1 | 32 |
| C=N[C@@]1(O)CCC[C@@H]1C | 106 |
| C=NC(=O)C(C)CCC | 110 |
| C=N/C(O)=C(\C)CCC | 161 |

| isomer | energy |
|---|---|
| O=C1SCC/C1=C/O | 0 |
| O=CC1CCSC1=O | 8 |
| O=CC1=C(O)SCC1 | 60 |
| O=C=C(C=O)CCS | 101 |
| C=CC(C=O)C(=O)S | 112 |
| O=CC(C=O)CC=S | 138 |

| isomer | energy |
|---|---|
| C[C@@H]1CN(C)[Si@@H]1N | 0 |
| CC1CNCN[SiH2]1 | 61 |
| C/N=C/C(C)[SiH2]N | 71 |
| C=NCC(C)[SiH2]N | 88 |
| CC1CN(C)N[SiH2]1 | 173 |

| isomer | energy |
|---|---|
| BN(N)[C@@]1(C)P[C@@H]1C=C | 0 |
| BN(N)C(C)(C#C)PC | 63 |
| BN(N)C(C)(P)C=C=C | 75 |

| isomer | energy |
|---|---|
| C=C(C=S)/N=C/O | 0 |
| C=C/C=[S+]/N=C\[O-] | 70 |
| C=C/C=[S+]\N=C/[O-] | 73 |
| C=C=CS/N=C\O | 106 |

| isomer | energy |
|---|---|
| C=CNC=N | 0 |
| C/C=N/C=N | 6 |
| CC1N=CN1 | 60 |

| isomer | energy |
|---|---|
| CO[C@@H]1CN=C(C)[C@@H]1C | 0 |
| C=C(C)/C(C)=N\COC | 86 |
| C=N/C(C)=C(/C)COC | 102 |
| C=C(COC)/C(C)=N\C | 106 |

| isomer | energy |
|---|---|
| CCN1CC=CSN1 | 0 |
| C=CCS/N=N/CC | 15 |
| C=CCSN/N=C/C | 20 |
| C=CCN(CC)N=S | 33 |
| CCN(N=S)C1CC1 | 57 |
| C/C=N/[N-][S+]1CCC1 | 103 |